Isomers by computed energy, kcal/mol (gas phase, electronic energies; best shapes found; ±0.6 kcal/mol)

CC1=COC(CC#N)C1  0.0
C/C(C=O)=C/CCC#N  1.8
CC(C=O)C/C=C/C#N  3.3
C[C@]1(C=O)C[C@H]1CC#N  6.7
C[C@]12CO[C@H](C1)[C@@H]2C#N  15.3
CC1=C[OH+]C(CC#N)[CH-]1  75.0

C=C(C)C(=N)C(=C)C  0.0
C=C1CNC1=C(C)C  15.1
C=C(C)C1=C(C)CN1  15.3

CC1CCC(CN)=C1O  0.0
CCCCC(=C=O)CN  18.5
C[C@H]1CC[C@@]2(CN2)[C@H]1O  20.2

CC(=S)C(=C=O)C=N  0.0
N=CCC(=S)C=C=O  2.2
C=C(S)C(=C=O)C=N  8.4
NC1CC(=S)C1=C=O  10.8
N=CCC(S)=C=C=O  20.6
N=CCC(=S)C#CO  39.0
[NH3+]C1C=C([S-])C1=C=O  53.2